[R]CC(N)O: calculated barriers for 15 substituents R (gas phase, no zero-point energy; products apart; closed-shell steps only; lowest routes found; ±2 kJ/mol)

R = isopropyl: CC(C)CC(N)O → CC(C)C.N=CO

R,barrier relative to R = H / kJ/mol,reaction energy / kJ/mol
4-methylphenyl,-32,51
hydroxy,-19,64
phenoxy,-15,59
acetoxy,-10,56
trimethylsilyl,-3,38
H,0,35
dihydroxyboryl,31,69
tert-butyl,33,34
fluoromethyl,36,44
allyl,39,43
cyanomethyl,40,46
methylthio,42,54
methoxymethyl,44,52
isopropyl,46,41
benzyl,57,46
(R = H: 376 kJ/mol)